Ring closure (ring of 4), calculated (electronic energies, gas phase; closed-shell steps only; machine-learned potential, ±0.6 kcal/mol)

reaction energy in kcal/mol
C/N=C\C(=C=S)OP(C)OC>>COP(C)OC1=CN(C)C1=S  2.0
N=C=C(F)C=O>>N=C1OC=C1F  11.6
CC(C)C(C(Br)=C=O)=C(O)O>>CC(C)C1=C(Br)C(=O)C1(O)O  -2.0
C=C=C(O)C(=C)C=N>>C=C1CC(C=N)=C1O  -12.2
C=C1C(=O)OCCCC1F>>FC1CCCOC2=C1CO2  31.2
C=CSC(=C)C(=O)O>>C=CSC1=C(O)OC1  36.9